Computed barriers for different R in [R]NC(=S)NC(F)F ([1,3] hydrogen shift) (gas phase, electronic energies; closed-shell steps only; lowest routes found; ±3 kJ/mol)

R = chloromethyl: FC(F)NC(=S)NCCl → FC(F)/N=C(\[S-])[NH2+]CCl

| R | barrier (kJ/mol) | reaction energy (kJ/mol) |
|---|---|---|
| 4-methylphenyl | 183 | +97 |
| H | 194 | +110 |
| chloromethyl | 198 | +112 |
| carboxymethyl | 205 | +101 |
| formyl | 261 | +182 |